Addition, calculated barrier and reaction energy (gas phase, no zero-point energy; relative to separate molecules; closed-shell steps only)

barrier, reaction energy in eV
- C=CC1CO1.F → FCCC1CO1: 2.18 ± 0.02, -0.56 ± 0.02
- BC.c1ccc(C2CO2)cc1 → CB[C@@]1([C@H]2CO2)C=CC=CC1: 0.86 ± 0.04, 0.16 ± 0.03
- Fc1ccc(C2CO2)cc1.c1c[nH]cn1 → FC1=CC[C@]([C@@H]2C=NC=N2)([C@H]2CO2)C=C1: 2.71 ± 0.05, 1.19 ± 0.05
- C=CO.CSC1CO1 → CSC1(CCO)CO1: 3.98 ± 0.03, -1.02 ± 0.02
- NC(=O)C1CO1.Oc1ccccc1 → NC(=O)[C@@]1([C@H]2C=CCC(O)=C2)CO1: 3.06 ± 0.04, 0.26 ± 0.04
- ClC1=CNOC1.OCC(F)CS → OC[C@@H](F)CS[C@@H]1NOC[C@H]1Cl: 1.44 ± 0.04, -1.09 ± 0.04